Calculated relative energies of isomers, kcal/mol (gas phase, electronic energies; best shapes found; machine-learned potential, ±0.6 kcal/mol)

CCC1=CC(C)CS1 < CC/C=C1\SCC1C < CCC=C=C(C)CS
0.0, 16.0, 31.9